Computed reactions, easiest found (gas phase, electronic energies; relative to separate molecules; from a machine-learned potential)

Start: C=CC[S-]
→ C=[C-]CS: Ea = 51.1 ± 0.3 kcal/mol; ΔE 45.6 ± 0.3 kcal/mol
→ [CH2-]/C=C/S: Ea = 53.6 ± 0.3 kcal/mol; ΔE 25.2 ± 0.3 kcal/mol
→ [CH-]1CSC1: Ea = 54.8 ± 0.3 kcal/mol; ΔE 53.8 ± 0.3 kcal/mol
→ C/C=C/[S-]: Ea = 70.1 ± 0.3 kcal/mol; ΔE -7.9 ± 0.3 kcal/mol
Start: C[C@@H]1C(=O)[C@H]1Br.FC1C/C1=C\Cl
→ C[C@H]1[C@H](Br)[C@@]1(O)[C@@H](Cl)C1=C(F)C1: Ea = 46.6 ± 0.8 kcal/mol; ΔE -12.8 ± 0.8 kcal/mol
→ C[C@H]1[C@H](Br)[C@@H]1O[C@@H](Cl)C1=C(F)C1: Ea = 51.8 ± 0.8 kcal/mol; ΔE -3.4 ± 0.8 kcal/mol